[1,3] hydrogen shift: 15 computed examples (gas phase, electronic energies; closed-shell steps only; machine-learned potential)

(barrier, reaction energy; kJ/mol)
COCOCOCC(=O)O>>COCOCOC=C(O)O  362 ± 2  122 ± 2
N/C=C/C(C=O)C(=O)O>>N/C=C/C(=C\O)C(=O)O  266 ± 3  -9 ± 3
CC(C)C(C=O)/C=C/CCl>>CC(C)C(/C=C/CCl)=C\O  294 ± 3  22 ± 3
C#CC(C=O)/C=C/NC(C)=O>>C#CC(C=O)C/C=N/C(C)=O  306 ± 3  28 ± 3
CC(=O)/C=C(/C)Cl>>CC(O)=C=C(C)Cl  266 ± 2  100 ± 2
COC/C=C/C(C=O)[N+](=O)[O-]>>COC/C=C/C(C=O)=[N+](\[O-])O  237 ± 3  1 ± 3
CS(=O)COCOCCF>>C[S+](O)[CH-]OCOCCF  213 ± 3  126 ± 3
CC(C)/C=C/C(C=O)C(N)=O>>CC(C)C/C=C(\C=O)C(N)=O  285 ± 3  -25 ± 3
C=CC/C=C\C(C=O)C(C)=O>>C=CC/C=C\C(=C\O)C(C)=O  267 ± 2  -28 ± 2
N/C(=N\CC(=O)Cl)NSS>>N=C([N-]CC(=O)Cl)[NH2+]SS  237 ± 3  178 ± 3
C=C[C@H](C=O)[C@H]1CO1>>C=C/C(=C/O)C1CO1  277 ± 1  -13 ± 1
CC(C)/C(S)=N/C(N)=O>>CC(C)/C(S)=N/C(=N)O  209 ± 3  70 ± 3
C[Si](C)(C)C(C=O)/C=C/C(F)(F)F>>C[Si](C)(C)/C(C=O)=C\CC(F)(F)F  333 ± 4  -4 ± 4
COCOCC(C)=O>>C=C(O)COCOC  287 ± 1  49 ± 1
CC(=O)/C=C/CC=O>>C=C(O)/C=C/CC=O  283 ± 1  40 ± 1